Computed reactions, easiest found (gas phase, no zero-point energy; products apart; closed-shell steps only)

product, barrier, reaction energy (kcal/mol)

**C/N=C(/CC(=O)OC)C1CC1**
CN/C(=C/C(=O)OC)C1CC1	50 ± 1	-4 ± 1
C=C(C)/C(CC(=O)OC)=N\C	72 ± 2	-8 ± 1
C/N=C1/CCC1CC(=O)OC	88 ± 2	-5 ± 1

---

**C/N=C(\CO)Cc1ccco1**
C=NC(=C)Cc1ccco1.O	69 ± 1	10 ± 1
CNC1(Cc2ccco2)CO1	70 ± 1	12 ± 1
C/N=C1\CO[C@@H]2C=CO[C@H]2C1	73 ± 1	14 ± 1
C/N=C(/C=C=C/C=C\O)CO	82 ± 1	32 ± 1
C/N=C(\CO)CC=C=CC=O	88 ± 1	28 ± 1

---

**C/N=C(/COC(C)=O)[N+](=O)[O-]**
C/N=C(/COC(C)=O)ON=O	37 ± 1	-6 ± 1
C=N/C(COC(C)=O)=[N+](/[O-])O	43 ± 1	7 ± 1
CC(=O)OCC#N.C[N+](=O)[O-]	77 ± 2	0 ± 1
CC(=O)OCC#N.CON=O	77 ± 1	4 ± 1